Calculated reactions, lowest barriers found (gas phase, electronic energies; reactants and products apart; closed-shell steps only; from a machine-learned potential)

From C[C@]12C[C@H]1CN2CCl
  C=CC/C(C)=N/CCl   Ea = 37.6 ± 2.1 kcal/mol, ΔE -18.1 ± 0.6 kcal/mol
  C=C1CCCN1CCl   Ea = 61.6 ± 2.1 kcal/mol, ΔE -33.4 ± 0.6 kcal/mol
  C/C(=N\CCl)C1CC1   Ea = 71.8 ± 0.6 kcal/mol, ΔE -14.7 ± 0.6 kcal/mol

---

From CO[C@H]1C=NO[C@@H]1F
  COc1cnoc1.F   Ea = 53.5 ± 0.6 kcal/mol, ΔE -1.8 ± 0.6 kcal/mol
  C=O.FC1C=CNO1   Ea = 58.4 ± 0.6 kcal/mol, ΔE +19.2 ± 0.6 kcal/mol
  COC=C=N.O=CF   Ea = 68.5 ± 0.6 kcal/mol, ΔE +3.2 ± 0.6 kcal/mol
  CO[C@@H]1ON=C[C@H]1F   Ea = 75.2 ± 0.6 kcal/mol, ΔE -0.5 ± 0.6 kcal/mol
  CO.Fc1ccno1   Ea = 75.9 ± 0.6 kcal/mol, ΔE +2.3 ± 0.6 kcal/mol
  CO/C(=C/N=O)CF   Ea = 93.3 ± 0.6 kcal/mol, ΔE +22.3 ± 0.6 kcal/mol

---

From COC(=O)CF.NCC(=S)OCl
  COC(O)(CF)NCC(=S)OCl   Ea = 35.9 ± 0.8 kcal/mol, ΔE -2.6 ± 0.8 kcal/mol